Calculated reactions (gas phase, electronic energies; relative to separate molecules; closed-shell steps only)

Start: CC1=NC(NN)(C(=O)SN)C1

| product | barrier (kJ/mol) | kind |
|---|---|---|
| C=C(C)/N=C(/NN)C(=O)SN | 80 ± 3 | ring opening |
| C=C(C)/N=C(\NN)C(=O)SN | 164 ± 3 | ring opening |
| C=C(NN)C(=O)SN.CC#N | 226 ± 3 | retro-[2+2] cycloaddition |

Start: CN1CC([SiH3])(Cl)N1

| product | barrier (kJ/mol) | kind |
|---|---|---|
| C=NC.N=C([SiH3])Cl | 168 ± 9 | retro-[2+2] cycloaddition |
| C=C(Cl)NN(C)[SiH3] | 270 ± 2 |  |

Start: CCNSO.CNC=C(C)C

| product | barrier (kJ/mol) | kind |
|---|---|---|
| CCN(SO)C(C)(C)CNC | 294 ± 3 | addition |

Start: C=C1[C@@H](N)CS[C@]1(N)Cl

| product | barrier (kJ/mol) | kind |
|---|---|---|
| C=C1C(=N)SCC1N.Cl | 51 ± 3 | loss of hydrogen chloride |
| C=C(C(=N)Cl)C(N)CS | 205 ± 3 |  |
| C=C1[C@@H]([NH3+])[CH-]S[C@]1(N)Cl | 271 ± 3 | [1,3] hydrogen shift |
| C/C(=C(\N)Cl)C(N)C=S | 289 ± 9 |  |
| C[C@]12N[C@H]1CS[C@]2(N)Cl | 312 ± 3 |  |

Start: C/C=C1/CCN1.CCC(=O)SN

| product | barrier (kJ/mol) | kind |
|---|---|---|
| CC[C@@](O)(SN)[C@H](C)C1=NCC1 | 90 ± 4 | addition |
| CCC(=O)SNC1(CC)CCN1 | 140 ± 4 | addition |
| C/C=C1/CCN1C(=O)SN.CC | 321 ± 4 |  |

Start: CC(=O)C(=O)OS

| product | barrier (kJ/mol) | kind |
|---|---|---|
| CC(=O)C1(O)OS1 | 179 ± 2 |  |
| CC#[O+].O=C=O.[SH-] | 182 ± 9 |  |
| C[C@@]1(O)O[C@@]12OS2 | 206 ± 2 |  |
| CC(=O)OS.[C-]#[O+] | 300 ± 2 | loss of carbon monoxide |